Lowest calculated barriers found (electronic energies, gas phase; products apart; machine-learned potential, ±0.02 eV)

# CCOC(C)(C)C#CCO

| product | barrier (eV) | reaction energy (eV) |
|---|---|---|
| CC(C)=C=CCO.CC=O | 1.95 | +0.13 |
| C=C=C(O)C(C)(C)OCC | 3.04 | -0.15 |
| C=C.CC(C)(O)C#CCO | 3.12 | +0.77 |
| C#CC(C)(C)OCC.C=O | 3.83 | +0.87 |


# CN[C@H](O)[C@](C)(Br)OC

| product | barrier (eV) | reaction energy (eV) |
|---|---|---|
| Br.C=C(OC)C(O)NC | 1.29 | +1.01 |
| CN[C@@H](Br)[C@@](C)(O)OC | 1.84 | -0.32 |
| CN.COC(C)(Br)C=O | 2.04 | +0.74 |
| C/N=C/C(C)(Br)OC.O | 2.47 | +0.51 |
| CN[C@H](O)[C@H](CBr)OC | 2.55 | +0.31 |
| CNC=O.COC(C)Br | 3.04 | 0.00 |


# BC/C(Cl)=C(/N)O

| product | barrier (eV) | reaction energy (eV) |
|---|---|---|
| BC/C(Cl)=C(/[NH3+])[O-] | 1.67 | +0.92 |
| BCC(Cl)=C=N.O | 2.91 | +1.24 |